Isomers, calculated energies in kcal/mol (electronic energies, gas phase; best shapes found; ±0.6 kcal/mol)

CC=C=C/C(F)=C/Br  0
CC#CC(F)/C=C\Br  4
C=C=C=CC(F)CBr  10
C=C=C=CC(Br)CF  11
CC#C[C@@H]1[C@@H](F)[C@H]1Br  12

---

C[C@@H]1CC[C@H](N=N)C1=O  0
CC1=C(O)C(N=N)CC1  3
C=CC(C)C(=O)/C=N\N  6
C[C@@H]1CCC2=NNO[C@@H]21  26

---

[SiH3]CSC1=CCOC1  0
[SiH3]CS[C@@H]1[C@@H]2CO[C@@H]21  33
C=C/C(C[O-])=[S+]/C[SiH3]  58

---

CSC(=O)CC(=O)C(C)C  0
CS/C(O)=C/C(=O)C(C)C  3
CSC(=O)/C=C(/O)C(C)C  6
COC(=S)CC(=O)C(C)C  16

---

COCC(Br)C[O-]  0
COC[C-](Br)CO  16
CO[CH-]C(Br)CO  26

---

CC(CC=O)SS  0
CCC(C=O)SS  1
SSC1CCOC1  4
SC1COCCS1  7
C=C(CCO)SS  11
C=CC(CO)SS  12